Computed reactant, transition state and product (gas phase, electronic energies; from a machine-learned potential, ±1.3 kcal/mol)

BrC(Br)N1N=CCS1 → SC/C=N\N=C(Br)Br

12
reactant, positions in Å
Br 0.7 -0.4 2.3
C 1.6 0.5 0.7
Br 2.1 2.3 1.2
N 0.8 0.5 -0.5
N -0.4 1.1 -0.3
C -1.4 0.3 -0.5
C -1.1 -1.2 -0.8
S 0.7 -1.1 -1.1
H 2.5 -0.0 0.6
H -2.4 0.7 -0.4
H -1.4 -1.7 0.1
H -1.6 -1.5 -1.6

12
transition state, 58 kcal/mol above the reactant
Br 0.3 0.2 2.3
C 1.1 0.9 0.7
Br 2.7 2.0 1.2
N 0.3 1.6 -0.2
N -0.9 1.2 -0.4
C -1.3 -0.0 -0.5
C -0.6 -1.3 -0.7
S 1.1 -1.2 -1.4
H 1.5 -0.0 0.1
H -2.4 -0.1 -0.5
H -0.5 -1.7 0.3
H -1.1 -2.0 -1.3

12
product, 2 kcal/mol relative to the reactant
Br -0.7 1.1 2.9
C 0.6 1.3 1.6
Br 2.4 1.7 2.1
N 0.4 1.1 0.3
N -0.9 0.9 -0.1
C -1.2 -0.2 -0.6
C -0.2 -1.3 -0.7
S 0.8 -1.2 -2.2
H 1.4 0.0 -1.9
H -2.2 -0.3 -1.0
H 0.5 -1.4 0.1
H -0.7 -2.3 -0.8

Changing bonds at start, saddle and product (Å; atoms numbered as listed): C2–H9 1.08, 1.16, 3.74; N4–S8 1.76, 3.15, 3.46; S8–H9 2.78, 1.96, 1.34